Computed barriers and reaction energies (gas phase, electronic energies; relative to separate molecules; from a machine-learned potential, ±0.8 kcal/mol)

reactant: C1CC([BH2:1])C1.Fc1co[c:3](=[O:2])o1
product: FC1=CO[CH:3]([O:2][BH:1]C2CCC2)O1
bonds: broken B1–H4; formed B1–O2, H4–C3
barrier: 5.4 kcal/mol
reaction energy: -37.4 kcal/mol

reactant: C1C[CH:2]([BH2:1])C1.O=[c:3]1occ(F)[o:4]1
product: O=[C:3](O/C=C(/F)[O:4][BH2:1])[CH:2]1CCC1
bonds: broken B1–C2, C3–O4; formed B1–O4, C2–C3
barrier: 42.7 kcal/mol
reaction energy: -44.0 kcal/mol

reactant: C1CC([BH2:1])C1.O=c1oc[c:2](F)[o:3]1
product: O=C(O/C=[CH:2]/F)[O:3][BH:1]C1CCC1
bonds: broken B1–H4, C2–O3; formed B1–O3, H4–C2
barrier: 43.4 kcal/mol
reaction energy: -51.8 kcal/mol

reactant: BC1C[CH2:1]C1.Fc1co[c:3](=[O:2])o1
product: B[C@@H]1C[C@H:1]([C@@:3]2([OH:2])OC=C(F)O2)C1
bonds: broken C1–H4; formed C1–C3, H4–O2
barrier: 80.2 kcal/mol
reaction energy: -1.8 kcal/mol

reactant: CC(=[CH2:3])[NH:4]O.COCN1S[CH:2]=[CH:1]1
product: COCN1S[CH2:2][CH:1]1[CH2:3]/C(C)=[N:4]/O
bonds: broken N4–H5; formed C1–C3, C2–H5
barrier: 25.1 kcal/mol
reaction energy: -37.7 kcal/mol